Computed reactions and their energies (electronic energies, gas phase; relative to separate molecules; products apart, ions in contact; closed-shell steps only; ±3 kJ/mol)

Nc1ccc(CC(=O)CCCO)cc1
  Nc1ccc(CC2(O)CCCO2)cc1   energy change -27 kJ/mol

---

C#C[BH-](C=C)[N+]1=C(O)CC1N
  C#C[BH-](C=C)/[N+](=C\N)C(=C)O   energy change -3 kJ/mol  (ring opening)
  C#C[BH-]1C(C)OC2=[N+]1C(N)C2   energy change -12 kJ/mol
  C#C[BH-](C=C)/N=C(/O)CC=[NH2+]   energy change 104 kJ/mol  (ring opening)
  C#C[BH-](C=C)/[NH+]=C(\O)CC=N   energy change -25 kJ/mol
  C#C[BH-](C=C)[N+](=C=O)C(C)N   energy change 4 kJ/mol

---

CP(C)CC(=O)CC=O
  C=C(O)CC=O.C=PC   energy change 171 kJ/mol
  C=CO.CP(C)C=C=O   energy change 128 kJ/mol
  CP(C)C/C(O)=C\C=O   energy change 16 kJ/mol  ([1,3] hydrogen shift)
  CP(C)/C=C1\CC(O)O1   energy change 79 kJ/mol
  CP(C)CC(=O)/C=C/O   energy change 12 kJ/mol  ([1,3] hydrogen shift)
  CP(C)/C=C(\O)CC=O   energy change 26 kJ/mol  ([1,3] hydrogen shift)
  CP(C)C.O=C=CC=O   energy change 88 kJ/mol

---

CC[C@@]1(C)[C@H]2C[C@H]2[C@@]1(N)Br
  CC[C@]1(C)C(=[NH2+])[C@@H]2C[C@@H]21.[Br-]   energy change 22 kJ/mol  (dissociation)
  CC/C(C)=C\C/C=C(/N)Br   energy change -29 kJ/mol
  CC[C@@]1(C)[C@H]2C[C-]2[C@@]1([NH3+])Br   energy change 307 kJ/mol  ([1,3] hydrogen shift)
  CCC(C)(C(=N)Br)C1CC1   energy change -29 kJ/mol

---

BC(=C)O.CN1C2CN1C2
  C=C(O)[BH2-]C1C[N+](=C)N1C   energy change -165 kJ/mol

---

C=CC1(F)OCOCC1=O
  C=C=C1OCOCC1=O.F   energy change 121 kJ/mol  (loss of hydrogen fluoride)
  C=CC(F)(OC=O)C(=C)O   energy change -21 kJ/mol
  O=C1COCOC/C=C\1F   energy change 28 kJ/mol  ([1,3] shift of a group)
  C=CC1(F)OCOC=C1O   energy change 21 kJ/mol  ([1,3] hydrogen shift)

---

C[C@@]1(F)COC[C@@H]1C(=O)Cl
  C=C(C(=O)Cl)C(C)(F)CO   energy change 33 kJ/mol

---

C[C@@]1(O)CON[C@]2(CN2)O1
  CC1(O)CON=C(CN)O1   energy change -115 kJ/mol